Hydrogen shift, calculated (electronic energies, gas phase; closed-shell steps only; from a machine-learned potential, ±0.7 kcal/mol)

(barrier, reaction energy; kcal/mol)
CC1=CNCC1F | C[C@@H]1C=[NH+][CH-][C@@H]1F | 57 | 31
C=C1N=C(BO)[C@@H](C)[C@@H](C)S1 | C=C1[N-]C(BO)=C(C)C(C)[SH+]1 | 60 | 45
ClC1=CNCN1 | ClC1=C[N-]C[NH2+]1 | 62 | 30
OC1=C2COCC1CN2 | OC1=C2[CH-]OCC1C[NH2+]2 | 62 | 51
CN1BNCCN1 | CN1[BH2-][NH+]=CCN1 | 72 | 45
O=c1nc2n([nH]1)CCC2 | [O-]c1n[n+]2c([nH]1)CCC2 | 74 | 4
Nc1ccc(/C=C/[SiH3])cc1 | N=C1C=CC(/C=C/[SiH3])=CC1 | 81 | 27
Nc1ccc(/C=C\C2CO2)cc1 | N=C1C=CC(/C=C\C2CO2)=CC1 | 81 | 28
CC(CN)c1ccc(N)cc1 | CC(CN)C1=CCC(=N)C=C1 | 81 | 27
CC1=C[C@@H]2C[C@H]1NN2 | CC1=[C-][C@@H]2C[C@H]1N[NH2+]2 | 82 | 67
NCC(CC(N)=O)c1ccc(N)cc1 | N=C1C=CC(C(CN)CC(N)=O)=CC1 | 84 | 26
CN1BNCCN1 | CN1B[NH2+]C[CH-]N1 | 85 | 77